Calculated reactions and barriers (electronic energies, gas phase; products apart; from a machine-learned potential, ±2 kJ/mol)

BCC[C:1](P)([NH2:2])[OH:3]>>BCC[C:1](P)=[O:3].[NH3:2]
broken C1–N2, O3–H4; formed N2–H4
barrier 159 kJ/mol, reaction energy +24 kJ/mol

BC[CH2:1][C:2](O)(P)[NH2:3]>>BC[CH3:1].O[C:2](P)=[NH:3]
broken C1–C2, N3–H4; formed C1–H4
barrier 400 kJ/mol, reaction energy +36 kJ/mol